Computed activation energies (gas phase, electronic energies; relative to separate molecules; closed-shell steps only)

**ON1[C@H]2C[C@]1(F)PO2**

| product | barrier (kJ/mol) | kind |
|---|---|---|
| ONC1CC(F)=PO1 | 230 ± 2 |  |
| [O-][NH+]1C2CC1(F)PO2 | 230 ± 2 | [1,2] hydrogen shift |
| OPOC1CC(F)=N1 | 246 ± 9 |  |

**CO/C(F)=C\F.CSC(O)CO**

| product | barrier (kJ/mol) | kind |
|---|---|---|
| CO[C@](F)(CF)OC[C@H](O)SC | 199 ± 4 | addition |
| CO[C@H](F)[C@H](F)O[C@H](CO)SC | 263 ± 4 | addition |
| CO[C@H](F)[C@H](F)OC[C@H](O)SC | 267 ± 4 | addition |

**CC1NC(=O)NCC=C1N**

| product | barrier (kJ/mol) | kind |
|---|---|---|
| CC1N=C(O)NCC=C1N | 178 ± 3 | [1,3] hydrogen shift |
| CC1NC(O)=NCC=C1N | 185 ± 3 | [1,3] hydrogen shift |
| C=C/C(N)=C(/C)NC(N)=O | 255 ± 3 |  |
| CC(N=C=O)/C(N)=C\CN | 263 ± 3 |  |
| C[C@H]1NC(=O)N2CC[C@@]12N | 308 ± 3 |  |

**C=NC(=C)C(C)=N**

| product | barrier (kJ/mol) | kind |
|---|---|---|
| CC(=N)C1=NCC1 | 158 ± 2 | ring closure (ring of 4) |
| C=NC1=C(C)NC1 | 212 ± 2 | ring closure (ring of 4) |

**C/C=C(\Br)N[C@H]1C[C@](C)(P)N1**

| product | barrier (kJ/mol) | kind |
|---|---|---|
| C/C=C(\Br)NC(N)CC(C)=P | 192 ± 3 |  |
| C/C=C(Br)/N=C/CC(C)(N)P | 212 ± 3 |  |
| C/C=C(Br)/N=C/NC(C)(C)P | 371 ± 3 |  |

**C=C(Cl)CCC=S**

| product | barrier (kJ/mol) | kind |
|---|---|---|
| C=CSCC(=C)Cl | 128 ± 2 | [3,3] sigmatropic shift |
| CC1(Cl)CC=CS1 | 206 ± 2 |  |
| ClC1=CCCSC1 | 219 ± 2 |  |
| ClC1CC=CSC1 | 261 ± 2 |  |
| C=C(Cl)C/C=C\S | 262 ± 2 | [1,3] hydrogen shift |

**C[C@]1(C=S)CSN[C@]1(O)Cl**

| product | barrier (kJ/mol) | kind |
|---|---|---|
| CC1(C=S)CSNC1=O.Cl | 46 ± 3 | loss of hydrogen chloride |
| CC(C=S)(CSN)C(=O)Cl | 161 ± 3 |  |
| CC1(C=S)CSN=C1Cl.O | 242 ± 3 | loss of water |
| C[C@]12CSN[C@@]1(Cl)OSC2 | 329 ± 9 |  |

**C[C@H]1[C@H]2OC(=C[C@H]2N)N1O**

| product | barrier (kJ/mol) | kind |
|---|---|---|
| C[C@H]1[C@H]2O/C(=N\O)[C@@H]1[C@H]2N | 98 ± 9 | [1,3] shift of a group |
| C[C@H]1[C@@H]2[C@H](N)[C@@H]2C(=O)N1O | 169 ± 9 | [1,3] shift of a group |